Computed activation energies (electronic energies, gas phase; closed-shell steps only)

Reactions of C#CC/C=C/C(O)[SiH3]
1. OC([SiH3])C1C=CC=C1; Ea = 69 ± 1 kcal/mol
2. C#CC(O)[SiH3].C=C=C; Ea = 70 ± 1 kcal/mol
3. OC([SiH3])/C=C/C1C=C1; Ea = 73 ± 1 kcal/mol
4. C#CCC[C@@H]1O[C@@H]1[SiH3]; Ea = 74 ± 1 kcal/mol
5. C#CCC=C=C[SiH3].O; Ea = 78 ± 1 kcal/mol  (loss of water)
6. C#C/C=C\C=C\[SiH3].O; Ea = 80 ± 1 kcal/mol  (loss of water)

Reactions of C=CC(O)C(F)F
1. C=CC(F)C=O.F; Ea = 69 ± 1 kcal/mol  (loss of hydrogen fluoride)
2. C=C/C(O)=C\F.F; Ea = 71 ± 1 kcal/mol  (loss of hydrogen fluoride)
3. C=C=CC(F)F.O; Ea = 86 ± 1 kcal/mol  (loss of water)
4. O[C@@H]1C[C@H]1C(F)F; Ea = 86 ± 2 kcal/mol
5. O[C@@H]1[C@@H](F)[C@@H]1CF; Ea = 86 ± 1 kcal/mol
6. C=CC=C(F)F.O; Ea = 87 ± 1 kcal/mol  (loss of water)
7. C=C.O=CC(F)F; Ea = 93 ± 1 kcal/mol  (loss of ethylene)

Reactions of NC(O)/C=C\S
1. [NH3+]C(O)/C=C\[S-]; Ea = 9 ± 1 kcal/mol  ([1,5] hydrogen shift)
2. N.O/C=C/C=S; Ea = 21 ± 1 kcal/mol  (loss of ammonia)
3. N/C=C\C=S.O; Ea = 21 ± 1 kcal/mol  (loss of water)
4. N.O=C/C=C\S; Ea = 40 ± 1 kcal/mol  (loss of ammonia)
5. N=C/C=C\S.O; Ea = 53 ± 1 kcal/mol  (loss of water)

Reactions of CCC(O)/C=C/c1ccco1
1. CCC=C=Cc1ccco1.O; Ea = 80 ± 1 kcal/mol  (loss of water)
2. CC[C@@H](O)[C@@H]1C=C2C=C[C@H]1O2; Ea = 89 ± 1 kcal/mol  (ring closure (ring of 5))
3. CC.O=C/C=C/c1ccco1; Ea = 93 ± 1 kcal/mol  (loss of ethane)

Reactions of C=C(C)/C=C\CO
1. CC(C)=C/C=C/O; Ea = 34 ± 1 kcal/mol  ([1,5] hydrogen shift)
2. C=C/C=C(/C)CO; Ea = 56 ± 1 kcal/mol  ([1,5] shift of a group)
3. CC1C=CCOC1; Ea = 66 ± 1 kcal/mol
4. CC1=CC(O)CC1; Ea = 77 ± 1 kcal/mol
5. C=C=CC(=C)C.O; Ea = 78 ± 1 kcal/mol  (loss of water)

Reactions of C=C/C=C/C(O)S(C)(=O)=O
1. CS(=O)(=O)[C@@H](O)[C@@H]1C=CC1; Ea = 48 ± 1 kcal/mol  (ring closure (ring of 4))
2. C=C/C=C/C(O)S(=C)(=O)O; Ea = 65 ± 1 kcal/mol  ([1,3] hydrogen shift)
3. C=C/C=C/C1OS1(C)(=O)O; Ea = 71 ± 1 kcal/mol

Reactions of C=CC(O)[SiH3]
1. O/C=C\C[SiH3]; Ea = 45 ± 1 kcal/mol  ([1,3] shift of a group)
2. C[C@@H]1[SiH2][C@@H]1O; Ea = 53 ± 1 kcal/mol
3. C=CC1O[SiH2]1.[H][H]; Ea = 63 ± 1 kcal/mol  (loss of hydrogen)
4. OC1CC[SiH2]1; Ea = 69 ± 2 kcal/mol
5. C/C=C(/O)[SiH3]; Ea = 70 ± 1 kcal/mol  ([1,3] hydrogen shift)
6. C=CC(=O)[SiH3].[H][H]; Ea = 92 ± 1 kcal/mol  (loss of hydrogen)

Reactions of CP(C)/C=C/C(O)CF
1. C=C(O)/C=C/P(C)C.F; Ea = 64 ± 1 kcal/mol  (loss of hydrogen fluoride)
2. CP(C)/C=C/CC=O.F; Ea = 65 ± 1 kcal/mol  (loss of hydrogen fluoride)
3. CP(C)C(O)/C=C\CF; Ea = 72 ± 1 kcal/mol  ([1,3] shift of a group)
4. CP(C)C[C@@H]1O[C@@H]1CF; Ea = 72 ± 1 kcal/mol
5. CP(C)/C=C/C=C/F.O; Ea = 74 ± 1 kcal/mol  (loss of water)
6. CP(C)C=C=CCF.O; Ea = 79 ± 1 kcal/mol  (loss of water)